Easiest reactions found, calculated (gas phase, no zero-point energy; relative to separate molecules; products apart, ions in contact; closed-shell steps only; machine-learned potential)

reactant: C/C(=C/Br)NN.SCNOCS
product: C[C@H](NN)[C@@H](Br)SCNOCS
reaction energy: -16.9 ± 0.8 kcal/mol
barrier: 70.4 ± 0.9 kcal/mol

reactant: C=NC1(O)CCC1=C
product: C#N.CC1=C(O)CC1
reaction energy: 2.4 ± 0.6 kcal/mol
barrier: 45.6 ± 0.6 kcal/mol

reactant: C=NC1(O)CCC1=C
product: C=C1CCCN=C1O
reaction energy: -39.9 ± 0.6 kcal/mol
barrier: 46.6 ± 2.1 kcal/mol

reactant: C=NC1(O)CCC1=C
product: C#CCC/C(O)=N\C
reaction energy: -2.6 ± 0.6 kcal/mol
barrier: 56.7 ± 0.6 kcal/mol

reactant: C=NC1(O)CCC1=C
product: C=N[C@]12CC[C@@]1(C)O2
reaction energy: 7.7 ± 0.6 kcal/mol
barrier: 66.0 ± 0.6 kcal/mol

reactant: C=NC1(O)CCC1=C
product: C=NC(=O)C(=C)CC
reaction energy: -22.8 ± 0.6 kcal/mol
barrier: 72.7 ± 0.6 kcal/mol

reactant: CCC1(C)C2(OO)N=P12C
product: CC/C(C)=C(\N=P\C)OO
reaction energy: 13.9 ± 0.7 kcal/mol
barrier: 30.3 ± 0.7 kcal/mol

reactant: CCC1(C)C2(OO)N=P12C
product: CCC(C)=P(C)=[N+]=C=O.[OH-]
reaction energy: 9.4 ± 2.1 kcal/mol
barrier: 31.0 ± 2.1 kcal/mol

reactant: CCC1(C)C2(OO)N=P12C
product: C=PC(C)(CC)C(=N)OO
reaction energy: 12.8 ± 0.7 kcal/mol
barrier: 72.1 ± 0.7 kcal/mol